Computed barriers and reaction energies (electronic energies, gas phase; relative to separate molecules; products apart, ions in contact; closed-shell steps only; from a machine-learned potential, ±1.8 kJ/mol)

C[CH2:1][Cl:2].C[O:3]O>>C[CH2:1][O+:3](C)O.[Cl-:2]
broken C1–Cl2; formed C1–O3
Ea = 213 kJ/mol; energy change 86 kJ/mol

CO[OH:3].C[CH2:1][Cl:2]>>CO[O:3][CH2:1]C.[ClH:2]
broken C1–Cl2, O3–H4; formed C1–O3, Cl2–H4
Ea = 221 kJ/mol; energy change -1 kJ/mol

---

CO[CH:1](C)[Cl:2].[BrH:3]>>CO[CH:1](C)[Br:3].[ClH:2]
broken C1–Cl2, Br3–H4; formed C1–Br3, Cl2–H4
Ea = 84 kJ/mol; energy change -8 kJ/mol

C[CH:1](Cl)[O:2]C.[BrH:3]>>C[CH:1](Cl)[Br:3].C[OH:2]
broken C1–O2, Br3–H4; formed C1–Br3, O2–H4
Ea = 205 kJ/mol; energy change 17 kJ/mol